Easiest reactions found, calculated (gas phase, electronic energies; reactants and products apart; ±0.7 kcal/mol)

{"reactant": "C=CO.CC(=O)NP(C)C", "reactions_kcal_mol": [{"product": "CP(C)NC(C)(O)CC=O", "barrier": 27, "reaction_energy": -7, "type": "addition"}, {"product": "C/C(=N/P(C)C)OC(C)O", "barrier": 47, "reaction_energy": -6, "type": "addition"}, {"product": "CC(=O)N(C(C)O)P(C)C", "barrier": 56, "reaction_energy": -22, "type": "addition"}, {"product": "C=C(NP(C)C)OCCO", "barrier": 58, "reaction_energy": 13, "type": "addition"}, {"product": "C=C(O)C(C)(O)NP(C)C", "barrier": 73, "reaction_energy": 0, "type": "addition"}]}
{"reactant": "CC(=O)NC(F)F.CO", "reactions_kcal_mol": [{"product": "COC(C)(O)NC(F)F", "barrier": 37, "reaction_energy": 1, "type": "addition"}, {"product": "C.COC(=O)NC(F)F", "barrier": 83, "reaction_energy": -11}]}